Loss of acetaldehyde: 6 computed examples (gas phase, electronic energies; products apart; closed-shell steps only)

barrier, reaction energy in kcal/mol
BN(C=C)C(C)OC | BN=CCC.CC=O | 85.4 ± 0.6 | 6.5 ± 0.6
CC#COC(C)OC | CC(C)=C=O.CC=O | 69.2 ± 0.5 | -26.4 ± 0.3
C=COC1(O)ON=C1O | CC=O.O=C1ON=C1O | 34.1 ± 0.6 | -5.3 ± 0.6
CC[C@H](NO)[C@H](OC)[C@@H](C)O | CC=O.CCC(COC)NO | 92.8 ± 0.8 | 14.8 ± 0.8
C=C[C@](C)(CN)O[C@@H](C)O | C=CC(C)(O)CN.CC=O | 46.7 ± 0.7 | 9.7 ± 0.7
CN/C=C(\NC)C(C)O | CC=O.CN/C=C\NC | 63.6 ± 0.6 | 17.5 ± 0.6